Computed reactions, easiest found (gas phase, no zero-point energy; reactants and products apart)

CO[C@H](Cl)[C@](C)(N)F
1. COC(Cl)C(C)=N.F; ΔE = 15.2 ± 0.6 kcal/mol, barrier 45.1 ± 0.6 kcal/mol
C=CCC(F)PF
1. FC1CCCP1F; ΔE = -27.2 ± 0.5 kcal/mol, barrier 34.0 ± 0.5 kcal/mol
2. C=CC/C=P/F.F; ΔE = 4.0 ± 0.5 kcal/mol, barrier 52.7 ± 0.5 kcal/mol
3. C=CC/C=P\F.F; ΔE = 3.1 ± 0.5 kcal/mol, barrier 52.8 ± 0.5 kcal/mol
4. C=C/C=C/PF.F; ΔE = 4.8 ± 0.5 kcal/mol, barrier 59.2 ± 0.5 kcal/mol
5. F[C@H]1CP[C@H](F)C1; ΔE = -2.6 ± 0.5 kcal/mol, barrier 66.9 ± 0.5 kcal/mol
6. C[C@H]1C[C@H](F)P1F; ΔE = -12.0 ± 0.5 kcal/mol, barrier 71.7 ± 0.6 kcal/mol
CC(S)NC(=O)Br
1. Br.CC(S)N=C=O; ΔE = 16.9 ± 0.5 kcal/mol, barrier 35.2 ± 0.6 kcal/mol
2. CC=S.N=C(O)Br; ΔE = 35.7 ± 0.5 kcal/mol, barrier 40.6 ± 0.5 kcal/mol
3. CC=S.NC(=O)Br; ΔE = 18.5 ± 0.5 kcal/mol, barrier 50.8 ± 0.5 kcal/mol
4. CC(S)/N=C(/O)Br; ΔE = 17.3 ± 0.5 kcal/mol, barrier 52.8 ± 0.5 kcal/mol
5. C/C=N/C(=O)Br.S; ΔE = 26.1 ± 0.5 kcal/mol, barrier 61.0 ± 0.5 kcal/mol
CO[C@]1(C)B(C=O)[C@@H]1C
1. C/[O+]=C(\C)C1C[BH-]1C=O; ΔE = -22.9 ± 0.6 kcal/mol, barrier 6.0 ± 0.7 kcal/mol
2. COC1(C)C2C[B-]21C=[OH+]; ΔE = -0.5 ± 0.7 kcal/mol, barrier 29.2 ± 0.8 kcal/mol
3. CO/C(C)=C(\C)BC=O; ΔE = -25.4 ± 0.6 kcal/mol, barrier 33.0 ± 0.6 kcal/mol
C=C=C(P)Cl.CCC=C=C=O
1. C=C(C(=P)Cl)C(=C=O)CCC; ΔE = -53.2 ± 0.8 kcal/mol, barrier 13.1 ± 0.8 kcal/mol
2. C=C(C(=O)/C=C\CC)C(=P)Cl; ΔE = -55.0 ± 0.8 kcal/mol, barrier 19.6 ± 2.1 kcal/mol
3. C#C[C@](P)(Cl)[C@@H](C=C=O)CC; ΔE = -33.8 ± 0.8 kcal/mol, barrier 29.1 ± 0.8 kcal/mol
4. C#CC(P)(Cl)C(O)=C=CCC; ΔE = -10.1 ± 0.8 kcal/mol, barrier 38.7 ± 0.8 kcal/mol
5. C=C=C(Cl)PC(C=C=O)CC; ΔE = -38.8 ± 0.8 kcal/mol, barrier 51.5 ± 0.8 kcal/mol
O=C1CC1SC(O)O
1. O=C1CC1S.O=CO; ΔE = -1.1 ± 0.6 kcal/mol, barrier 27.4 ± 0.6 kcal/mol
2. O.O=CSC1CC1=O; ΔE = 2.6 ± 0.6 kcal/mol, barrier 39.9 ± 0.6 kcal/mol
3. C=C(C=O)SC(O)O; ΔE = -24.7 ± 0.6 kcal/mol, barrier 67.0 ± 0.6 kcal/mol